Calculated reaction energies (gas phase, electronic energies; reactants and products apart; closed-shell steps only; ±0.6 kcal/mol)

# C=COC(=C)C1CNCC1=C
- C=CO/C(C)=C/C(=C)CN=C: ΔE = 13 kcal/mol
- C#C.C=C1CNCC1C(C)=O: ΔE = 20 kcal/mol
- C=C=C1CNCC1=C.C=CO: ΔE = 27 kcal/mol


# CC(O)Cl.S=CC1=NS1
- CC(Cl)OS/C=C1\NS1: ΔE = -4 kcal/mol
- C[C@@H](Cl)O[C@H](S)C1=NS1: ΔE = -14 kcal/mol
- C[C@@H](Cl)O[C@@]1(C=S)NS1: ΔE = -23 kcal/mol


# CC(O)N(O)C#CC#N
- CC=O.N#CC=C=NO: ΔE = 2 kcal/mol
- C=CO.N#CC=C=NO: ΔE = 12 kcal/mol
- CC=O.N#CC#CNO: ΔE = 17 kcal/mol


# C[C@@H]1C[C@]1(N)C#CF
- C=CCC(N)=C=CF: ΔE = -22 kcal/mol


# N=C/C=C(\Cl)C1CC1=O
- N=CC1C(=O)CC=C1Cl: ΔE = -37 kcal/mol
- N=CC/C(Cl)=C\C=C=O: ΔE = -20 kcal/mol
- C=C/C(Cl)=C/C=N.[C-]#[O+]: ΔE = -22 kcal/mol
- C=C(C=O)/C(Cl)=C/C=N: ΔE = -22 kcal/mol
- N=C=C[C@@]1(Cl)[C@@H]2C[C@@]21O: ΔE = 25 kcal/mol


# C=CC(N)(C=O)C=O
- C=C[C@@]1(C=O)N[C@@H]1O: ΔE = 12 kcal/mol
- C#C.N/C(C=O)=C/O: ΔE = 41 kcal/mol
- C=CC(=N)C=O.[C-]#[O+].[H][H]: ΔE = 28 kcal/mol
- NC1OCC=C1C=O: ΔE = -8 kcal/mol
- CC1NC1(C=O)C=O: ΔE = 3 kcal/mol


# C=C(C)C(C)(F)Cl
- C/C(F)=C(/C)CCl: ΔE = 1 kcal/mol
- C=C(C)C(=C)F.Cl: ΔE = 17 kcal/mol
- C[C@]1(Cl)C[C@@]1(C)F: ΔE = 12 kcal/mol
- C=C(C)C(=C)Cl.F: ΔE = 14 kcal/mol


# C=C1CN1C(C)(F)NC
- C=C1CN1/C(C)=N\C.F: ΔE = 12 kcal/mol
- C=C1CN1/C(C)=N/C.F: ΔE = 12 kcal/mol
- C/N=C(\C)F.CC1=NC1: ΔE = 11 kcal/mol
- C=C(C/N=C(/C)F)NC: ΔE = -29 kcal/mol
- C=C(F)C/N=C(\C)NC: ΔE = -25 kcal/mol
- C=C(F)NC.CC1=NC1: ΔE = 19 kcal/mol
- C/N=C(/C)F.C=C1CN1: ΔE = 18 kcal/mol
- C[C@@]12CN[C@@](C)(F)N1C2: ΔE = -34 kcal/mol